Hydrogen transfer between molecules: 8 computed examples (gas phase, no zero-point energy; relative to separate molecules; closed-shell steps only; ±9 kJ/mol)

barrier in kJ/mol
- C=C(F)N=O.FC1CONS1 → C/C(F)=N/[O-].FC1CON=[S+]1: 123
- CN(P)CCO.ClC1=CCN=N1 → C[N+](=P)CCO.ClC1=N[N-]CC1: 100
- COC(Cl)N=O.OC1OC=NP1 → COC(Cl)N[O-].OC1OC=[N+]=P1: 92
- CC#CSC=O.COC(F)=C=S → C=C=C=[S+]C=O.CO/C(F)=C\[S-]: 148
- C=C(F)N=O.FC1CONS1 → C/C(F)=N\[O-].FC1=[S+]NOC1: 195
- ClC1=CC=C=N1.N=NC(S)CO → ClC1=CCC#[N+]1.N=NC(S)C[O-]: 153
- C#COCSN.C=C=NCCC → C#COC[S+]=N.C=C[N-]CCC: 228
- C=C(F)N=O.FC1CONS1 → C=C(F)[N-]O.FC1=[S+]NOC1: 185